Computed barriers and reaction energies (gas phase, no zero-point energy; reactants and products apart; closed-shell steps only; from a machine-learned potential)

reactant: C[C@]1(CCl)C[C@H]2CC[C@:1]1([NH2:2])[O:3]2
product: C[C@]1(CCl)C[C@H]([OH:3])CC[C:1]1=[NH:2]
bonds: broken C1–O3, N2–H4; formed O3–H4
barrier: 62.3 ± 0.8 kcal/mol
reaction energy: 3.7 ± 0.8 kcal/mol

reactant: C[C@]1(CCl)C[C@H]2C[CH2:1][C@:2]1(N)[O:3]2
product: C[C@]1(CCl)C[C@H]([OH:3])C[CH:1]=[C:2]1N
bonds: broken C1–H4, C2–O3; formed O3–H4
barrier: 62.4 ± 0.8 kcal/mol
reaction energy: 5.7 ± 0.8 kcal/mol

reactant: C[C@:1]1(CCl)C[C@H]2CC[C@:2]1([NH2:3])O2
product: C[C@H:1](CCl)C[C@H]1CC[C:2](=[NH:3])O1
bonds: broken C1–C2, N3–H4; formed C1–H4
barrier: 88.5 ± 0.8 kcal/mol
reaction energy: 2.0 ± 0.8 kcal/mol

reactant: C[C@]1(CCl)C[C@H]2C[CH2:1][C@:2]1([NH2:3])O2
product: C[C@]1(CCl)C[C@@H](C[CH3:1])O[C:2]1=[NH:3]
bonds: broken C1–C2, N3–H4; formed C1–H4
barrier: 94.0 ± 0.8 kcal/mol
reaction energy: 2.0 ± 0.8 kcal/mol

reactant: C[C@@H:1]([OH:2])[C@@H:3]1C=[CH:4]CN1
product: C1=[CH:3]NC[CH2:4]1.C[CH:1]=[O:2]
bonds: broken C1–C3, O2–H5; formed C4–H5
barrier: 50.2 ± 0.6 kcal/mol
reaction energy: 14.9 ± 0.6 kcal/mol

reactant: O[C@H:2]([CH3:1])[C@@H:3]1C=[CH:4]CN1
product: C1=[CH:3]NC[CH2:4]1.O[CH:2]=[CH2:1]
bonds: broken C1–H5, C2–C3; formed C4–H5
barrier: 61.2 ± 0.6 kcal/mol
reaction energy: 24.1 ± 0.6 kcal/mol

reactant: C[C@@H:1]([OH:2])[C@@H:3]1C=CCN1
product: C/[CH:1]=[C:3]1/C=CCN1.[OH2:2]
bonds: broken C1–O2, C3–H4; formed O2–H4
barrier: 73.9 ± 0.6 kcal/mol
reaction energy: 6.1 ± 0.6 kcal/mol

reactant: C[C@H]([C@H]1NC[CH:3]=[CH:2]1)[OH:1]
product: C[C@@H]1[C@H]2NC[CH2:3][C@H:2]2[O:1]1
bonds: broken O1–H4; formed O1–C2, C3–H4
barrier: 74.0 ± 0.6 kcal/mol
reaction energy: 6.9 ± 0.6 kcal/mol

reactant: C[C@@H](O)[C@@H:1]1[CH:2]=C[CH2:3][NH:4]1
product: CC(O)[C:1]([CH2:2]C=[CH2:3])=[NH:4]
bonds: broken C1–H5, C3–N4; formed C2–H5
barrier: 75.9 ± 0.6 kcal/mol
reaction energy: 3.0 ± 0.6 kcal/mol

reactant: C[C@@H:1]([OH:2])[C@@H:3]1C=CCN1
product: C1=C[CH2:3]NC1.C[CH:1]=[O:2]
bonds: broken C1–C3, O2–H4; formed C3–H4
barrier: 88.2 ± 0.6 kcal/mol
reaction energy: 19.3 ± 0.6 kcal/mol

reactant: B1O[C:2](=[O:1])S1.C[CH2:3]C#[C:4]OBr
product: C[CH:3]=C=[C:4](OBr)[C:2]1([OH:1])OBS1
bonds: broken C3–H5; formed O1–H5, C2–C4
barrier: 33.2 ± 0.8 kcal/mol
reaction energy: -12.4 ± 0.8 kcal/mol

reactant: B1O[C:2](=[O:1])S1.C[CH2:3]C#[C:4]OBr
product: C[CH:3]=C=[C:4](OBr)[O:1][CH:2]1OBS1
bonds: broken C3–H5; formed O1–C4, C2–H5
barrier: 45.8 ± 2.1 kcal/mol
reaction energy: -3.7 ± 0.8 kcal/mol